Calculated relative energies of isomers, kJ/mol (electronic energies, gas phase; best shapes found; ±3 kJ/mol)

| isomer | energy |
|---|---|
| CC=C=CC#CC(C)C | 0 |
| C#CC#CC(C)CCC | 1 |
| C=CC1=CC/1=C\C(C)C | 43 |

---

| isomer | energy |
|---|---|
| NC(N)/C=C1\CC=NO1 | 0 |
| NC(N)C#CC/C=N\O | 112 |
| NC(N)C#CC/C=[NH+]\[O-] | 153 |

---

| isomer | energy |
|---|---|
| C=C(N)C1(C(=N)N)CC1 | 0 |
| NC(N)=CC(N)=C1CC1 | 72 |
| NC1=CC(N)(N)C12CC2 | 87 |
| N=C=CC(N)(N)C1CC1 | 103 |

---

| isomer | energy |
|---|---|
| CN/C(=C\N)OB(C)C | 0 |
| C=[B-](C)O/C(CN)=[NH+]\C | 114 |
| C[NH2+][C-](C=N)OB(C)C | 153 |

---

| isomer | energy |
|---|---|
| O=NC1CCOC1 | 0 |
| C=CCCON=O | 58 |
| ON1CC=CCO1 | 82 |
| C1=CCONOC1 | 112 |

---

| isomer | energy |
|---|---|
| C=C[C@]1(C[SiH2]F)C[Si@H]1C | 0 |
| C[C@@H]1[C@@]2(C[SiH3])C[Si@]12CF | 232 |
| C=C[C@]1(C[SiH3])C[Si@H]1CF | 258 |
| C=CC(C[SiH3])C/[SiH]=C\F | 313 |